Calculated reaction energies (electronic energies, gas phase; products apart; closed-shell steps only; ±2 kJ/mol)

**ClP1OC2CN2S1**
* C=NC=O.S=PCl, energy change 24 kJ/mol
* CC1=NSP(Cl)O1, energy change -152 kJ/mol
* O=CCN1SP1Cl, energy change 20 kJ/mol

* * *

**CS/C=C/OC#COCBr**
* CSC1C=[O+][C-]=C1OCBr, energy change 39 kJ/mol  (ring closure (ring of 5))

* * *

**CCC(=C=C(C)N)NO**
* CCC(/C=C(\C)N)=N\O, energy change -125 kJ/mol  ([1,3] hydrogen shift)
* CC/C(=C\C(C)=N)NO, energy change -85 kJ/mol  ([1,3] hydrogen shift)
* CC/C(=C/C(C)=N)NO, energy change -104 kJ/mol  ([1,3] hydrogen shift)
* C.CC/C(C#CN)=N\O, energy change 44 kJ/mol  (loss of methane)

* * *

**O=C[C@]1(Cl)O[C@H](F)S1**
* FC=S.O=CC(=O)Cl, energy change 16 kJ/mol  (retro-[2+2] cycloaddition)
* O=CC(=S)Cl.O=CF, energy change -19 kJ/mol  (retro-[2+2] cycloaddition)
* FC1OC(Cl)=COS1, energy change 57 kJ/mol  ([1,3] shift of a group)

* * *

**CC[C@]1(O)CC[C@@H](O)[C@@H]1C**
* CCC1(O)CCC=C1C.O, energy change 45 kJ/mol  (loss of water)
* CCC(=O)CCC(O)CC, energy change 14 kJ/mol
* CCC(O)(CC)C(C)C=O, energy change 33 kJ/mol
* CC.C[C@@H]1C(=O)CC[C@H]1O, energy change 42 kJ/mol  (loss of ethane)
* CC/C(O)=C(/C)C(O)CC, energy change 65 kJ/mol

* * *

**C[SiH]1OCCSO1**
* C[Si]1(O)OCCS1, energy change -187 kJ/mol
* C[SiH](O)OCC=S, energy change 3 kJ/mol
* C[Si]1([O-])OCC[SH+]1, energy change -10 kJ/mol
* CO[SiH]1OCCS1, energy change -71 kJ/mol
* C=CSO[SiH](C)O, energy change 30 kJ/mol